Computed reactions, easiest found (gas phase, no zero-point energy; products apart, ions in contact; closed-shell steps only; machine-learned potential)

**C=C(C)C(C)(CC)OC**
→ C=C(C)C(=C)CC.CO: ΔE = 0.63 ± 0.02 eV, barrier 2.94 ± 0.02 eV
→ C=C(C)/C(C)=C\C.CO: ΔE = 0.67 ± 0.02 eV, barrier 2.98 ± 0.02 eV

**BOC(C)(O)/C(C)=C/CF**
→ BO.CC(=O)/C(C)=C/CF: ΔE = 0.14 ± 0.03 eV, barrier 1.80 ± 0.03 eV
→ BOC(C)=O.C/C=C\CF: ΔE = 0.21 ± 0.03 eV, barrier 3.65 ± 0.03 eV
→ BOC(=O)/C(C)=C/CF.C: ΔE = 0.03 ± 0.03 eV, barrier 3.97 ± 0.03 eV

**CC1CC(=N)CC=C1N**
→ CC1CC(=N)CCC1=N: ΔE = -0.11 ± 0.03 eV, barrier 2.85 ± 0.03 eV
→ CC1CC(N)=CC=C1N: ΔE = -0.01 ± 0.03 eV, barrier 2.89 ± 0.03 eV
→ CC1=C([NH3+])[CH-]CC(=N)C1: ΔE = 2.92 ± 0.03 eV, barrier 3.41 ± 0.03 eV
→ C.N=C1C=CC(N)=CC1: ΔE = 0.70 ± 0.03 eV, barrier 3.53 ± 0.03 eV
→ C[C@]12C[C@@]1(N)CC=C2N: ΔE = 0.63 ± 0.03 eV, barrier 3.58 ± 0.09 eV
→ CC(C)/C(N)=C\CC#N: ΔE = 0.23 ± 0.03 eV, barrier 4.30 ± 0.03 eV
→ C/C=C(/N)C(C)CC#N: ΔE = 0.19 ± 0.03 eV, barrier 4.30 ± 0.03 eV

**CCON1CC1=S**
→ CC=O.CN=C=S: ΔE = -2.80 ± 0.02 eV, barrier 0.96 ± 0.02 eV
→ CCO[N-]CC#[S+]: ΔE = 0.89 ± 0.09 eV, barrier 1.00 ± 0.02 eV
→ C=NC#[S+].CC[O-]: ΔE = 0.40 ± 0.09 eV, barrier 1.08 ± 0.02 eV
→ CC=O.SC1=NC1: ΔE = -1.14 ± 0.02 eV, barrier 1.38 ± 0.02 eV